Calculated reaction path (gas phase, no zero-point energy; from a machine-learned potential, ±0.6 kcal/mol)

NCC(=S)C(=O)NN → NNC(=O)C1(S)CN1

Start (Å)
N 0.63 -2.22 -1.00
C 1.50 -1.20 -0.43
C 0.78 -0.35 0.59
S 1.01 -0.47 2.19
C -0.25 0.59 -0.02
O -0.52 0.53 -1.22
N -0.83 1.46 0.82
N -1.89 2.27 0.40
H 0.25 -2.81 -0.27
H -0.14 -1.77 -1.48
H 1.86 -0.57 -1.24
H 2.35 -1.68 0.06
H -0.70 1.35 1.81
H -1.50 3.08 -0.06
H -2.38 1.75 -0.32

Saddle point (Å), 40.8 kcal/mol above the start
N 0.44 -1.89 -0.38
C 1.65 -1.08 -0.60
C 0.60 -0.55 0.29
S 0.68 -1.06 2.00
C -0.29 0.53 -0.25
O -0.51 0.63 -1.45
N -0.82 1.33 0.68
N -1.79 2.28 0.35
H 0.46 -2.28 0.87
H -0.20 -1.91 -1.17
H 1.72 -0.66 -1.60
H 2.55 -1.47 -0.14
H -0.80 1.02 1.64
H -1.32 3.14 0.12
H -2.22 1.96 -0.52

Product (Å), 10.6 kcal/mol from the start
N 0.70 -1.88 -0.79
C 1.78 -0.91 -0.71
C 0.58 -0.77 0.15
S 0.75 -1.16 1.88
C -0.37 0.32 -0.28
O -0.69 0.44 -1.46
N -0.83 1.14 0.69
N -1.73 2.17 0.41
H -0.37 -1.90 1.98
H 0.11 -1.62 -1.59
H 1.88 -0.19 -1.51
H 2.69 -1.27 -0.26
H -0.62 0.95 1.65
H -1.26 2.85 -0.17
H -2.47 1.79 -0.17

Bond lengths, start to saddle to product (Å; atoms in order): N1-H9 1.01, 1.31, 2.97; N1-C3 2.46, 1.50, 1.46; S4-H9 3.48, 1.68, 1.34


C#CCC1COCN1SS → C#CCC1COC[NH+]1S[S-] ([1,3] hydrogen shift)

Start (Å)
C 0.08 2.01 -3.06
C 0.17 1.71 -1.89
C 0.29 1.31 -0.49
C 0.62 -0.18 -0.40
C -0.50 -1.07 -0.93
O -0.42 -2.25 -0.15
C -0.18 -1.80 1.15
N 0.76 -0.69 0.98
S 1.19 0.21 2.29
S -0.45 1.35 2.91
H -0.00 2.28 -4.08
H 1.06 1.90 -0.00
H -0.65 1.51 0.03
H 1.55 -0.37 -0.93
H -1.47 -0.58 -0.78
H -0.38 -1.34 -1.98
H -1.11 -1.45 1.63
H 0.26 -2.60 1.74
H -0.98 0.46 3.77

Saddle point (Å), 31.4 kcal/mol above the start
C 0.01 1.89 -3.11
C -0.02 1.68 -1.92
C -0.05 1.39 -0.49
C 0.34 -0.06 -0.24
C -0.60 -1.12 -0.78
O -0.27 -2.26 -0.00
C -0.12 -1.80 1.31
N 0.30 -0.37 1.21
S 1.70 0.15 2.17
S 0.37 1.38 3.21
H 0.04 2.09 -4.15
H 0.63 2.05 0.05
H -1.05 1.56 -0.10
H 1.35 -0.25 -0.61
H -1.64 -0.82 -0.62
H -0.43 -1.35 -1.82
H -1.06 -1.83 1.86
H 0.64 -2.40 1.82
H -0.32 0.49 2.02

Product (Å), 18.2 kcal/mol from the start
C 0.03 2.03 -2.97
C -0.05 1.77 -1.80
C -0.13 1.41 -0.39
C 0.27 -0.04 -0.18
C -0.60 -1.10 -0.85
O -0.28 -2.28 -0.13
C -0.06 -1.93 1.21
N 0.15 -0.46 1.24
S 1.58 0.15 2.41
S 0.87 1.85 3.09
H 0.09 2.28 -4.00
H 0.51 2.05 0.22
H -1.16 1.56 -0.03
H 1.31 -0.19 -0.46
H -1.66 -0.85 -0.75
H -0.36 -1.26 -1.90
H -0.90 -2.17 1.85
H 0.84 -2.42 1.57
H -0.64 0.02 1.68

Bond lengths, start to saddle to product (Å; atoms in order): S10-H19 1.34, 1.64, 2.76; N8-H19 3.48, 1.33, 1.02


C#CSNC(=C)Cl → N=C(Cl)CC=C=S ([3,3] sigmatropic shift)

Start (Å)
C 1.90 1.68 -0.97
C 0.96 0.99 -1.29
S -0.37 0.07 -1.77
N -0.41 -1.20 -0.67
C -0.71 -0.96 0.68
C -1.12 0.17 1.23
Cl -0.51 -2.41 1.61
H 2.73 2.29 -0.68
H 0.29 -1.91 -0.82
H -1.38 0.19 2.28
H -1.21 1.07 0.64

Saddle point (Å), 15.9 kcal/mol above the start
C 1.12 1.25 -0.20
C 0.87 0.90 -1.39
S -0.26 -0.05 -2.13
N -0.75 -1.15 -0.80
C -0.46 -0.80 0.48
C -0.55 0.48 0.95
Cl 0.30 -2.03 1.43
H 1.81 1.63 0.52
H -0.42 -2.09 -1.02
H -0.30 0.67 1.98
H -1.19 1.17 0.43

Product (Å), -33.5 kcal/mol from the start
C 0.94 0.72 -0.46
C 0.85 1.08 -1.72
S 0.74 1.52 -3.20
N -1.53 -1.52 0.57
C -0.49 -0.88 0.82
C -0.28 0.55 0.42
Cl 0.87 -1.57 1.72
H 1.92 0.54 -0.04
H -1.50 -2.48 0.92
H -0.16 1.15 1.32
H -1.18 0.87 -0.10

Bond lengths, start to saddle to product (Å; atoms in order): S3-N4 1.68, 1.80, 5.35; C1-C6 4.03, 2.17, 1.51